Easiest reactions found, calculated (gas phase, no zero-point energy; relative to separate molecules; from a machine-learned potential, ±0.03 eV)

{
  "reactant": "C=COC.FCN=C=S",
  "reactions_ev": [
    {
      "product": "COCCC(=S)/N=C\\F",
      "barrier": 1.58,
      "reaction_energy": -0.47,
      "type": "addition"
    },
    {
      "product": "COC(C)C(=S)/N=C/F",
      "barrier": 1.82,
      "reaction_energy": -0.58,
      "type": "addition"
    },
    {
      "product": "COC(C)C(=S)/N=C\\F",
      "barrier": 1.82,
      "reaction_energy": -0.56,
      "type": "addition"
    },
    {
      "product": "C=CN(CF)C(=S)OC",
      "barrier": 2.37,
      "reaction_energy": -0.99
    },
    {
      "product": "C=NC(=S)C(CF)OC",
      "barrier": 3.05,
      "reaction_energy": -0.08
    },
    {
      "product": "C=COC/C(S)=N\\CF",
      "barrier": 3.42,
      "reaction_energy": -0.22,
      "type": "addition"
    }
  ]
}

---

{
  "reactant": "C=COC.CN=C=S",
  "reactions_ev": [
    {
      "product": "C=NC(=S)CCOC",
      "barrier": 1.74,
      "reaction_energy": -0.14,
      "type": "addition"
    },
    {
      "product": "C=NC(=S)C(C)OC",
      "barrier": 1.88,
      "reaction_energy": -0.23,
      "type": "addition"
    },
    {
      "product": "COC(C)CN=C=S",
      "barrier": 3.22,
      "reaction_energy": -1.02,
      "type": "addition"
    },
    {
      "product": "C=COC/C(S)=N\\C",
      "barrier": 3.42,
      "reaction_energy": 0.0,
      "type": "addition"
    }
  ]
}

---

{
  "reactant": "C=COC.CSCN=C=S",
  "reactions_ev": [
    {
      "product": "C=NC(=S)CC(OC)SC",
      "barrier": 1.56,
      "reaction_energy": -0.33
    },
    {
      "product": "COCCC(=S)/N=C\\SC",
      "barrier": 1.68,
      "reaction_energy": -0.52,
      "type": "addition"
    },
    {
      "product": "COC(C)C(=S)/N=C\\SC",
      "barrier": 1.76,
      "reaction_energy": -0.52,
      "type": "addition"
    },
    {
      "product": "C=CO/C(=N\\CSC)SC",
      "barrier": 2.84,
      "reaction_energy": -0.39
    }
  ]
}

---

{
  "reactant": "C=COC.FC(F)(F)OCN=C=S",
  "reactions_ev": [
    {
      "product": "COCCC(=S)/N=C\\OC(F)(F)F",
      "barrier": 1.64,
      "reaction_energy": -0.44,
      "type": "addition"
    },
    {
      "product": "COC(C)C(=S)/N=C/OC(F)(F)F",
      "barrier": 1.98,
      "reaction_energy": -0.6,
      "type": "addition"
    },
    {
      "product": "COCCC(N=C=S)OC(F)(F)F",
      "barrier": 3.85,
      "reaction_energy": -1.11,
      "type": "addition"
    }
  ]
}